Calculated start, saddle point and product (gas phase, electronic energies; machine-learned potential, ±0.7 kcal/mol)

C#Cc1ccc(F)cc1.[OH-] → C#Cc1c[c-]c(F)cc1.O (hydrogen transfer between molecules)

16
reactant, positions in Å
C 3.33 -1.04 -1.30
C 2.19 -0.76 -1.00
C 0.83 -0.45 -0.65
C -0.21 -0.87 -1.49
C -1.52 -0.56 -1.16
C -1.77 0.15 0.01
F -3.06 0.42 0.29
C -0.78 0.58 0.87
C 0.53 0.27 0.51
H 4.33 -1.27 -1.56
H 0.02 -1.42 -2.39
H -2.35 -0.87 -1.79
H -0.95 1.18 1.84
H 1.33 0.59 1.17
O -0.70 1.98 3.22
H -1.45 2.40 3.64

16
transition state, 1 kcal/mol above the reactant
C 3.35 -1.04 -1.31
C 2.21 -0.77 -1.01
C 0.86 -0.45 -0.65
C -0.19 -0.85 -1.48
C -1.50 -0.54 -1.12
C -1.71 0.17 0.06
F -3.01 0.45 0.35
C -0.72 0.60 0.92
C 0.58 0.26 0.52
H 4.36 -1.26 -1.56
H 0.01 -1.41 -2.38
H -2.34 -0.84 -1.73
H -0.89 1.25 2.00
H 1.41 0.57 1.15
O -0.88 1.94 3.17
H -1.78 2.24 3.29

16
product, -5 kcal/mol relative to the reactant
C 3.43 -1.10 -1.42
C 2.30 -0.82 -1.09
C 0.96 -0.48 -0.70
C -0.12 -0.86 -1.50
C -1.40 -0.52 -1.10
C -1.55 0.19 0.09
F -2.86 0.49 0.41
C -0.55 0.61 0.95
C 0.72 0.23 0.49
H 4.42 -1.35 -1.70
H 0.05 -1.41 -2.42
H -2.27 -0.79 -1.69
H -1.08 1.54 2.51
H 1.60 0.50 1.07
O -1.49 2.03 3.28
H -2.41 2.06 3.02

Bond lengths, start to saddle to product (Å; atoms in order): C8–H13 1.15, 1.27, 1.89; H13–O15 1.62, 1.35, 1.00